Calculated relative energies of isomers, kcal/mol (electronic energies, gas phase; best shapes found; ±0.5 kcal/mol)

| isomer | energy |
|---|---|
| FC1=NN=CC1F | 0.0 |
| FC1=NN2[C@H](F)[C@@H]12 | 34.2 |
| F[C@@H]1N2N=C[C@@]12F | 41.9 |
| F[C@H]1[C@@H]2N=N[C@]12F | 50.3 |

| isomer | energy |
|---|---|
| CC(=O)CC(C)=S | 0.0 |
| C=C(S)CC(C)=O | 4.1 |
| CC1CC(=S)CO1 | 6.5 |
| CC1(S)CC(=O)C1 | 8.4 |
| C=C(O)CC(=C)S | 15.4 |